Calculated relative energies of isomers, eV (gas phase, no zero-point energy; best shapes found; from a machine-learned potential)

C=NC(=O)C(C)(CC)CC < C=N/C(OCC)=C(\C)CC < C=N[C-](/[O+]=C\C)C(C)CC
0.00, 0.94 ± 0.03, 2.99 ± 0.09

---

C=CC(C)(Br)CBF < C[C@]1(Br)CBC[C@H]1F < BCC(C)(Br)C(=C)F
0.00, 1.03 ± 0.02, 2.22 ± 0.02

---

F[C@H]1OCOC(F)(F)[C@@H]1C(F)(F)F < O=CC(COC(F)(F)F)C(F)(F)F < FC(F)(F)/C=C\OCOC(F)(F)F
0.00, 0.02 ± 0.04, 0.81 ± 0.04

---

C[C@H]1CS[C@H](C)[C@@]1(C)O < CCCSC(C)C(C)=O < CCSCC(C)C(C)=O < C=C(O)C(C)CSCC
0.00, 0.35 ± 0.03, 0.40 ± 0.03, 0.89 ± 0.03